Retro-[2+2] cycloaddition, calculated (electronic energies, gas phase; products apart; closed-shell steps only; machine-learned potential)

barrier, reaction energy in kcal/mol
C/N=C(/C)C1ON=C1Br | C/N=C(/C)C=O.N#CBr | 34.5 ± 2.1 | -29.2 ± 0.6
CC1=CC2(CCC1)CCO2 | C=C1C=C(C)CCC1.C=O | 49.8 ± 2.0 | 9.5 ± 0.4
O=C1CNC1S | C=C=O.N=CS | 54.6 ± 2.0 | 9.6 ± 0.4
CCC1(Cl)CCO1 | C=C.CCC(=O)Cl | 61.3 ± 0.5 | 0.6 ± 0.5
C=C(C)CC1=CCO1 | C#CCC(=C)C.C=O | 76.0 ± 0.4 | 21.7 ± 0.3
C/C=C(\N)N1CCO1 | C=N/C(N)=C/C.C=O | 20.8 ± 2.1 | -24.4 ± 0.6